Calculated reactions, lowest barriers found (gas phase, no zero-point energy; reactants and products apart; closed-shell steps only)

Reactions of C[C@@H](P)[C@@H]1C=CCN1

| product | reaction energy (kcal/mol) | barrier (kcal/mol) |
|---|---|---|
| C1=CNCC1.CC=P | 20 ± 1 | 46 ± 1 |
| C1=CNCC1.C=CP | 23 ± 1 | 61 ± 1 |
| C[C@H]1P[C@@H]2CCN[C@H]12 | -7 ± 1 | 75 ± 1 |
| C=CC/N=C/C(C)P | 10 ± 1 | 87 ± 1 |
| C=CC/N=C\C(C)P | 13 ± 1 | 91 ± 1 |

---

Reactions of C=CC([SiH3])CCC

| product | reaction energy (kcal/mol) | barrier (kcal/mol) |
|---|---|---|
| C/C=C/[SiH3].C=CC | 20 ± 1 | 57 ± 1 |
| C.C=CC([SiH3])C=C | 21 ± 1 | 99 ± 2 |

---

Reactions of C[C@@]12C[C@@H](N)C(=C=S)[C@@H]1C2

| product | reaction energy (kcal/mol) | barrier (kcal/mol) |
|---|---|---|
| C[C@]1(CC=N)C[C@H]1C#CS | 26 ± 1 | 35 ± 1 |
| C=C1CC=C(C=S)C(N)C1 | -14 ± 1 | 62 ± 1 |
| C[C@]1(CC=N)C[C@H]1C=C=S | 15 ± 1 | 66 ± 1 |
| CC1=C[C@@H](N)C(=C=S)[C@@H]1C | -9 ± 1 | 77 ± 1 |

---

Reactions of CN1C(=O)C12CO2

| product | reaction energy (kcal/mol) | barrier (kcal/mol) |
|---|---|---|
| C/N=C1\CO1.[C-]#[O+] | -18 ± 1 | 28 ± 1 |
| C/N=C1\COC1=O | -45 ± 1 | 29 ± 1 |
| C=C=O.CN=C=O | -45 ± 1 | 39 ± 2 |

---

Reactions of C=NC(O)NS.CNCC(C)=O

| product | reaction energy (kcal/mol) | barrier (kcal/mol) |
|---|---|---|
| CNCC(C)OC/N=C(\O)NS | -21 ± 1 | 38 ± 1 |
| C=N[C@@H](NS)O[C@](C)(O)CNC | -5 ± 1 | 41 ± 1 |
| C=NC.C=NC(O)NS.CC=O | 25 ± 1 | 69 ± 1 |

---

Reactions of C=NCN=C=C=CC

| product | reaction energy (kcal/mol) | barrier (kcal/mol) |
|---|---|---|
| C=NC/C(C#N)=C\C | -43 ± 1 | 13 ± 1 |
| C#N.C=NC=C=CC | -2 ± 1 | 43 ± 1 |
| C=N/C=N\[C]/C=C/C | 1 ± 1 | 48 ± 1 |

---

Reactions of C[C@@H]1CCC[C@@](O)(Cl)C1

| product | reaction energy (kcal/mol) | barrier (kcal/mol) |
|---|---|---|
| CC1CCCC(=O)C1.Cl | 10 ± 1 | 30 ± 1 |
| CCCC(C)CC(=O)Cl | 7 ± 1 | 92 ± 1 |

---

Reactions of C=C1SC1=O.FC1(F)ONP1

| product | reaction energy (kcal/mol) | barrier (kcal/mol) |
|---|---|---|
| C=C([S-])C(=O)OC(F)(F)[PH]#[NH+] | -32 ± 2 | 31 ± 2 |
| C=C1SC1OP1NOC1(F)F | -29 ± 1 | 36 ± 1 |

---

Reactions of C[C@@H]1CC=NCS[C@@H]1C

| product | reaction energy (kcal/mol) | barrier (kcal/mol) |
|---|---|---|
| C=NCCC(C)C(C)=S | 13 ± 1 | 50 ± 1 |
| C=CC(C)C/C=N\CS | 21 ± 1 | 74 ± 1 |
| CCC(C)C/C=N\C=S | 10 ± 1 | 79 ± 2 |
| C/C=C(/C)C/C=N\CS | 18 ± 1 | 81 ± 2 |
| C[C@@H]1C[C@@H]2C[C@H]1SCN2 | -12 ± 1 | 88 ± 1 |

---

Reactions of C#CC(C)(NCC)C(=C)F

| product | reaction energy (kcal/mol) | barrier (kcal/mol) |
|---|---|---|
| C#C.C=C(F)/C(C)=N\CC | 19 ± 1 | 67 ± 1 |
| C=C(F)C1(C)NCCC1=C | -32 ± 1 | 82 ± 1 |
| C#C/C(C)=N\CC.C=CF | 16 ± 1 | 83 ± 1 |
| C#CF.C=C=C(C)NCC | 51 ± 1 | 88 ± 1 |
| C=C(F)C1(C)C(=C)N1CC | 0 ± 1 | 90 ± 1 |

---

Reactions of COCC1(C)CCCCN1

| product | reaction energy (kcal/mol) | barrier (kcal/mol) |
|---|---|---|
| C=CCCC(C)(N)COC | 16 ± 1 | 80 ± 1 |
| C=NC(C)(CCC)COC | 20 ± 1 | 87 ± 2 |
| C.CC1(C=O)CCCCN1 | -2 ± 1 | 92 ± 2 |
| C.COCC1=CCCCN1 | 15 ± 1 | 98 ± 1 |

---

Reactions of COC[C@@H](C)[C@H](N)[C@@H](O)S

| product | reaction energy (kcal/mol) | barrier (kcal/mol) |
|---|---|---|
| COC[C@@H](C)[C@H](N)C=S.O | 14 ± 1 | 40 ± 1 |
| COC[C@@H](C)[C@H](N)C=O.S | 14 ± 1 | 48 ± 1 |